Calculated reaction energies (electronic energies, gas phase; products apart; closed-shell steps only; machine-learned potential, ±3 kJ/mol)

reaction, reaction energy (kJ/mol)
C=C1O[C@](C)(N)[C@@H]1P>>C/C(N)=C/P.C=C=O  43
C=C1O[C@](C)(N)[C@@H]1P>>CC(=N)C(P)C(C)=O  -68
C=C(C)C1(N)C=NNC1=O>>C=C(C)C1(N)C=NN=C1O  75
C=C(C)C1(N)C=NNC1=O>>CC1(C)[C@H]2N=NC(=O)[C@]21N  88
C=C(C)C1(N)C=NNC1=O>>C=C1C[C@]2(O)NN=C[C@]12N  104
C=C(C)C1(N)C=NNC1=O>>C[C@H]1C[C@@H]2N=NC(=O)[C@]12N  76
C=C(C)C1(N)C=NNC1=O>>C=C1CO[C@H]2NN=C[C@]12N  171